Calculated reaction path (electronic energies, gas phase; ±0.6 kcal/mol)

C#C[C@]1(Br)C[C@H](CC)O1 → C#CC(=O)CC(Br)CC

Start (Å)
C -1.02 2.83 -2.22
C -1.08 1.72 -1.75
C -1.13 0.41 -1.14
Br -2.37 -0.70 -2.23
C -1.43 0.25 0.35
C -0.22 -0.68 0.34
C 0.91 -0.44 1.30
C 2.16 -1.23 0.93
O 0.12 -0.21 -1.01
H -0.97 3.81 -2.64
H -2.40 -0.16 0.61
H -1.24 1.17 0.90
H -0.48 -1.74 0.29
H 0.56 -0.73 2.30
H 1.12 0.63 1.33
H 2.50 -0.94 -0.07
H 1.96 -2.30 0.92
H 2.97 -1.03 1.63

Saddle point (Å), 50 kcal/mol above the start
C -1.68 2.78 -2.49
C -1.10 1.96 -1.81
C -0.41 1.07 -0.93
Br -1.91 -1.34 -1.92
C -1.05 0.68 0.40
C -0.24 -0.54 0.58
C 0.93 -0.64 1.42
C 1.98 -1.63 0.93
O 0.75 0.68 -1.09
H -2.18 3.47 -3.11
H -2.10 0.45 0.25
H -0.86 1.45 1.14
H -0.64 -1.41 0.03
H 0.43 -1.04 2.33
H 1.33 0.33 1.68
H 2.43 -1.25 0.02
H 1.52 -2.60 0.71
H 2.74 -1.77 1.69

Product (Å), -18 kcal/mol from the start
C -1.82 3.78 -1.12
C -1.12 2.82 -0.97
C -0.29 1.63 -0.78
Br -0.04 -1.52 -1.90
C -1.02 0.47 -0.13
C -0.29 -0.86 -0.07
C 1.03 -0.85 0.69
C 1.56 -2.24 0.96
O 0.87 1.62 -1.09
H -2.43 4.65 -1.25
H -1.98 0.36 -0.63
H -1.25 0.79 0.90
H -0.96 -1.59 0.36
H 0.83 -0.34 1.64
H 1.75 -0.25 0.15
H 1.77 -2.77 0.03
H 0.84 -2.84 1.52
H 2.48 -2.20 1.54

Bond lengths, start to saddle to product (Å; atoms in order): C3–Br4 1.99, 3.01, 3.35; C6–O9 1.47, 2.30, 2.91; Br4–C6 3.35, 3.10, 1.96